Calculated reactions, lowest barriers found (gas phase, electronic energies; products apart; closed-shell steps only; machine-learned potential)

From C1=CC(C2CCC2)CO1
* O=C[C@H]1C[C@H]1C1CCC1, barrier 234 ± 2 kJ/mol   reaction energy 17 ± 2 kJ/mol
* C/C(=C\C=O)C1CCC1, barrier 272 ± 2 kJ/mol   reaction energy -20 ± 2 kJ/mol
* C1=CCC1.C1=CCOC1, barrier 284 ± 2 kJ/mol   reaction energy 139 ± 2 kJ/mol
* O=C/C=C\CC1CCC1, barrier 297 ± 2 kJ/mol   reaction energy -2 ± 2 kJ/mol

From C1=COCC1
* O=CC1CC1, barrier 239 ± 1 kJ/mol   reaction energy 15 ± 1 kJ/mol
* [C]1CCCO1, barrier 274 ± 1 kJ/mol   reaction energy 161 ± 1 kJ/mol
* C/C=C\C=O, barrier 280 ± 1 kJ/mol   reaction energy -11 ± 1 kJ/mol

From COCC1C=COC1
* COC[C@H]1C[C@H]1C=O, barrier 237 ± 2 kJ/mol   reaction energy 19 ± 2 kJ/mol
* COC/C(C)=C/C=O, barrier 273 ± 2 kJ/mol   reaction energy -10 ± 1 kJ/mol
* COCC/C=C\C=O, barrier 323 ± 2 kJ/mol   reaction energy 0 ± 1 kJ/mol
* COC[C-]1C=C[OH+]C1, barrier 359 ± 1 kJ/mol   reaction energy 315 ± 1 kJ/mol
* C1OC[C@H]2C[C@@H]1CO2, barrier 433 ± 1 kJ/mol   reaction energy -70 ± 1 kJ/mol

From C=C(C)C1C=COC1
* C=C(C)/C(C)=C/C=O, barrier 274 ± 1 kJ/mol   reaction energy -27 ± 1 kJ/mol
* C=C1C[C@H]2C[C@@H]1CO2, barrier 276 ± 8 kJ/mol   reaction energy -36 ± 1 kJ/mol
* C=C(C)C/C=C\C=O, barrier 283 ± 1 kJ/mol   reaction energy -2 ± 1 kJ/mol
* C#CC.C1=CCOC1, barrier 333 ± 2 kJ/mol   reaction energy 170 ± 1 kJ/mol

From OCCC1C=COC1
* C/C(=C\C=O)CCO, barrier 272 ± 1 kJ/mol   reaction energy -20 ± 1 kJ/mol
* C1C[C@H]2CO[C@H](C2)O1, barrier 279 ± 1 kJ/mol   reaction energy -66 ± 1 kJ/mol
* O=C/C=C\CCCO, barrier 309 ± 1 kJ/mol   reaction energy -5 ± 1 kJ/mol
* O[C@H]1OC[C@H]2CC[C@H]21, barrier 382 ± 1 kJ/mol   reaction energy -12 ± 1 kJ/mol
* C=O.CC1C=COC1, barrier 391 ± 1 kJ/mol   reaction energy 76 ± 1 kJ/mol

From OB(O)C1C=COC1
* OB1O[C@H]2C[C@@H]1CO2, barrier 214 ± 2 kJ/mol   reaction energy -10 ± 2 kJ/mol
* C1=CCOC1.O=BO, barrier 227 ± 2 kJ/mol   reaction energy 122 ± 2 kJ/mol
* O=C/C=C\CB(O)O, barrier 228 ± 2 kJ/mol   reaction energy -28 ± 2 kJ/mol
* C/C(=C\C=O)B(O)O, barrier 260 ± 2 kJ/mol   reaction energy -7 ± 2 kJ/mol
* C=C/C=C\OB(O)O, barrier 271 ± 2 kJ/mol   reaction energy -95 ± 2 kJ/mol

From C1=CC(Cc2ccccc2)CO1
* C1=C[C@H]2C3=C[C@@H]1[C@@H]1OC[C@H](C3)[C@@H]12, barrier 232 ± 2 kJ/mol   reaction energy 121 ± 2 kJ/mol
* C/C(=C\C=O)Cc1ccccc1, barrier 276 ± 2 kJ/mol   reaction energy -19 ± 2 kJ/mol

From CC#CC1C=COC1
* CC#C[C@H]1C[C@H]1C=O, barrier 243 ± 1 kJ/mol   reaction energy 12 ± 1 kJ/mol
* CC#CC1C[C]OC1, barrier 276 ± 1 kJ/mol   reaction energy 160 ± 1 kJ/mol
* C=C=C1[C@@H]2COC[C@H]12, barrier 276 ± 2 kJ/mol   reaction energy 80 ± 1 kJ/mol
* CC#C/C(C)=C/C=O, barrier 277 ± 1 kJ/mol   reaction energy -30 ± 1 kJ/mol
* CC#CC1[CH-][O+]=CC1, barrier 283 ± 1 kJ/mol   reaction energy 198 ± 1 kJ/mol
* CC#C[C@H]1[C@H]2CO[C@@H]12, barrier 402 ± 1 kJ/mol   reaction energy 137 ± 1 kJ/mol